Addition: 10 computed examples (gas phase, electronic energies; relative to separate molecules; closed-shell steps only; from a machine-learned potential, ±0.04 eV)

barrier, reaction energy in eV
NC1=N[C]SC1.OCCC(=S)Cl | NC1=N[C@@H]([C@H](O)CC(=S)Cl)SC1 | 1.75 | -2.76
C=NP(C)CO.CB(P)OC=S | C=NP(C)COC(S)OB(C)P | 1.21 | -0.56
C#C[C@@H]1C[C@H]1F.NC(S)CO | C=C(S[C@@H](N)CO)[C@@H]1C[C@H]1F | 2.67 | -1.49
C#CC(C)Br.CC1CN2SC=C12 | C=C([C@@H]1SN2CC(C)=C12)[C@@H](C)Br | 1.40 | -1.71
C=C1CC1Br.S=C1C=CC1 | BrC1=C(CSC2C=CC2)C1 | 1.48 | -0.12
FC1NC=C1Cl.O=CC1OO1 | O[C@@H](C1OO1)[C@@]1(Cl)C=N[C@@H]1F | 0.79 | -1.24
C/C(C=O)=N\O.CC1=C(CBr)ON1 | C/C(=N\O)[C@@H](O)[C@@]1(C)NO/C1=C/Br | 1.33 | -0.72
NC1C=CC1.OC(O)=S | N[C@@H]1CC[C@H]1SC(=O)O | 1.02 | -1.60
C=Cn1nccn1.NOC1(S)CO1 | C[C@@H](NO[C@@]1(S)CO1)n1nccn1 | 2.15 | -1.04
C=C([SiH3])CS.CCC(=N)S | CCC(N)(S)C/C([SiH3])=C\S | 1.43 | -0.76